[R]CC(N)(O)c1ccco1 (loss of ammonia): computed barriers for 5 substituents R (gas phase, electronic energies; lowest routes found; ±0.8 kcal/mol)

R = chloromethyl: NC(O)(CCCl)c1ccco1 → N.O=C(CCCl)c1ccco1

barrier, kcal/mol
CC#CCC(N)(O)c1ccco1 → CC#CCC(=O)c1ccco1.N: 41.5
CC(N)(O)c1ccco1 → CC(=O)c1ccco1.N: 40.2
NC(O)(CCCl)c1ccco1 → N.O=C(CCCl)c1ccco1: 43.5
N#CCCC(N)(O)c1ccco1 → N.N#CCCC(=O)c1ccco1: 38.8
NCCC(N)(O)c1ccco1 → N.NCCC(=O)c1ccco1: 42.3